Computed reactions, easiest found (gas phase, electronic energies; products apart)

# NCNC(O)CN(P)Br

| product | barrier (kcal/mol) | reaction energy (kcal/mol) |
|---|---|---|
| NCNC(O)CN=[PH2]Br | 30.8 ± 2.1 | -25.2 ± 0.6 |
| NCNC=O.PNCBr | 42.8 ± 0.7 | -27.9 ± 0.6 |
| NC/N=C/CN(P)Br.O | 54.1 ± 0.6 | 12.6 ± 0.6 |